Loss of hydrogen fluoride, calculated (gas phase, no zero-point energy; products apart; closed-shell steps only; machine-learned potential, ±0.03 eV)

reaction energy in eV
- C/C=N/CC(C=N)(NO)NF → C/C=N/C/C(=N\O)NC=N.F: -2.40
- FC1(S)CSN=CO1 → F.S=C1CSN=CO1: +0.33
- CPCOC(F)P → CPCOC=P.F: +0.46
- COCO/N=C(/C)F → C=C=NOCOC.F: +1.46
- CNC(CF)CCOC=O → C=C(CCOC=O)NC.F: +0.25
- C/C(F)=C(/C)C(C)[SiH3] → C=C=C(C)C(C)[SiH3].F: +1.14
- C=C(F)C1=C(S)C1 → C=C=C1CC1=S.F: +0.92
- CO/N=C(\F)C(=O)C(C)N → CO/N=C1\NC(C)C1=O.F: +0.55
- C[SiH2][C@](C)(O)[C@H](O)CF → C=C(O)C(C)(O)[SiH2]C.F: +0.38
- C=C/C=C(\F)C/N=C(/C)CN → C=CC=C=C/N=C(/C)CN.F: +1.04